Lowest calculated barriers found (electronic energies, gas phase; relative to the pair in contact; products in contact; closed-shell steps only)

{
  "reactant": "C=C[O-].CSC(=O)CC1CCC1",
  "reactions_kj_mol": [
    {
      "product": "C=COC([O-])(CC1CCC1)SC",
      "barrier": 27,
      "reaction_energy": 3,
      "error": 4,
      "type": "addition"
    },
    {
      "product": "C=CO.CS/C([O-])=C/C1CCC1",
      "barrier": 27,
      "reaction_energy": 1,
      "error": 4,
      "type": "hydrogen transfer between molecules"
    },
    {
      "product": "C=CO[C@@H]1CCC[C@]([O-])(SC)C1",
      "barrier": 234,
      "reaction_energy": -64,
      "error": 4
    },
    {
      "product": "C=COCC(C[CH2-])CC(=O)SC",
      "barrier": 238,
      "reaction_energy": 175,
      "error": 4
    }
  ]
}

{
  "reactant": "CC(=O)[O-].CSC(=O)C[Si](C)(C)C",
  "reactions_kj_mol": [
    {
      "product": "CC(=O)O.CS/C([O-])=C/[Si](C)(C)C",
      "barrier": 48,
      "reaction_energy": 29,
      "error": 4,
      "type": "hydrogen transfer between molecules"
    }
  ]
}

{
  "reactant": "CSC(=O)C[N+](=O)[O-].[Br-]",
  "reactions_kj_mol": [
    {
      "product": "CSC(=O)CBr.O=N[O-]",
      "barrier": 100,
      "reaction_energy": 73,
      "error": 3,
      "type": "substitution at carbon"
    },
    {
      "product": "CBr.O=C([S-])C[N+](=O)[O-]",
      "barrier": 245,
      "reaction_energy": 38,
      "error": 3,
      "type": "substitution at carbon"
    }
  ]
}

{
  "reactant": "CSC(=O)COC(F)(F)F.[BH4-]",
  "reactions_kj_mol": [
    {
      "product": "B.CSC(C)=O.[O-]C(F)(F)F",
      "barrier": 75,
      "reaction_energy": -76,
      "error": 3
    },
    {
      "product": "CS[BH2-]C(=O)COC(F)(F)F.[H][H]",
      "barrier": 154,
      "reaction_energy": -96,
      "error": 3
    },
    {
      "product": "COC(F)(F)F.[BH3-]C(=O)SC",
      "barrier": 230,
      "reaction_energy": -106,
      "error": 3
    },
    {
      "product": "BOCC(=O)SC.F[C-](F)F.[H][H]",
      "barrier": 433,
      "reaction_energy": 76,
      "error": 9,
      "type": "loss of hydrogen"
    }
  ]
}

{
  "reactant": "CSC(=O)CC1CC1.O=P([O-])(O)O",
  "reactions_kj_mol": [
    {
      "product": "CS.O=C1CCC(OP(=O)([O-])O)C1",
      "barrier": 249,
      "reaction_energy": -49,
      "error": 4
    },
    {
      "product": "C=C([O-])SC.C=CCOP(=O)(O)O",
      "barrier": 348,
      "reaction_energy": 115,
      "error": 9
    }
  ]
}

{
  "reactant": "CSC(=O)C[Si](C)(C)C.[N-]=[N+]=[N-]",
  "reactions_kj_mol": [
    {
      "product": "CN=[N+]=[N-].C[Si](C)(C)CC(=O)[S-]",
      "barrier": 261,
      "reaction_energy": 17,
      "error": 4,
      "type": "substitution at carbon"
    }
  ]
}

{
  "reactant": "CSC(=O)COC(C)=O.O=[N+]=O",
  "reactions_kj_mol": [
    {
      "product": "C/[S+]=C(\\O)C(OC(C)=O)[N+](=O)[O-]",
      "barrier": 313,
      "reaction_energy": -103,
      "error": 4,
      "type": "addition"
    }
  ]
}

{
  "reactant": "CSC(=O)CC1CO1.[Cl-]",
  "reactions_kj_mol": [
    {
      "product": "CSC(=O)CC([O-])CCl",
      "barrier": 73,
      "reaction_energy": 42,
      "error": 3
    },
    {
      "product": "CSC(=O)CC(Cl)C[O-]",
      "barrier": 99,
      "reaction_energy": 56,
      "error": 3
    },
    {
      "product": "CS[C@@]1([O-])C[C@@H](Cl)CO1",
      "barrier": 227,
      "reaction_energy": 13,
      "error": 3
    },
    {
      "product": "CCl.O=C([S-])CC1CO1",
      "barrier": 275,
      "reaction_energy": 57,
      "error": 3,
      "type": "substitution at carbon"
    },
    {
      "product": "C=CCC(=O)SC.[O-]Cl",
      "barrier": 301,
      "reaction_energy": 223,
      "error": 3
    }
  ]
}

{
  "reactant": "CC(=O)[O-].COCC(=O)SC",
  "reactions_kj_mol": [
    {
      "product": "CC(=O)O.CO/C=C(\\[O-])SC",
      "barrier": 58,
      "reaction_energy": 51,
      "error": 3,
      "type": "hydrogen transfer between molecules"
    },
    {
      "product": "COCOC(C)=O.C[S-].[C-]#[O+]",
      "barrier": 222,
      "reaction_energy": 80,
      "error": 3,
      "type": "loss of carbon monoxide"
    },
    {
      "product": "COC(C)=O.COCC(=O)[S-]",
      "barrier": 244,
      "reaction_energy": -5,
      "error": 3,
      "type": "substitution at carbon"
    }
  ]
}

{
  "reactant": "CSC(=O)CC(C)(C)C.[CH2-]C#N",
  "reactions_kj_mol": [
    {
      "product": "CSC([O-])(CC#N)CC(C)(C)C",
      "barrier": 8,
      "reaction_energy": -80,
      "error": 4,
      "type": "addition"
    },
    {
      "product": "CC#N.[CH2-]SC(=O)CC(C)(C)C",
      "barrier": 70,
      "reaction_energy": 36,
      "error": 4,
      "type": "hydrogen transfer between molecules"
    },
    {
      "product": "C#C[N-]C(O)(CC(C)(C)C)SC",
      "barrier": 177,
      "reaction_energy": 103,
      "error": 4,
      "type": "addition"
    },
    {
      "product": "CC(C)(C)CCC#N.C[S-].[C-]#[O+]",
      "barrier": 216,
      "reaction_energy": -57,
      "error": 4,
      "type": "loss of carbon monoxide"
    }
  ]
}

{
  "reactant": "CSC(=O)CC1CCC1.[C-]#N",
  "reactions_kj_mol": [
    {
      "product": "CSC([O-])(C#N)CC1CCC1",
      "barrier": 33,
      "reaction_energy": -13,
      "error": 3,
      "type": "addition"
    },
    {
      "product": "CS[C]CC1CCC1.[N-]=C=O",
      "barrier": 250,
      "reaction_energy": 173,
      "error": 3,
      "type": "substitution at oxygen"
    }
  ]
}

{
  "reactant": "CSC(=O)CCF.[Br-]",
  "reactions_kj_mol": [
    {
      "product": "C[SH+]/C([O-])=C\\CF.[Br-]",
      "barrier": 156,
      "reaction_energy": 130,
      "error": 3,
      "type": "hydrogen shift, carried by another molecule"
    },
    {
      "product": "CBr.O=C([S-])CCF",
      "barrier": 270,
      "reaction_energy": 74,
      "error": 2,
      "type": "substitution at carbon"
    },
    {
      "product": "C[S-].FCCBr.[C-]#[O+]",
      "barrier": 275,
      "reaction_energy": 193,
      "error": 3,
      "type": "loss of carbon monoxide"
    }
  ]
}